Loss of hydrogen fluoride: 6 computed examples (electronic energies, gas phase; products apart; closed-shell steps only; ±0.5 kcal/mol)

barrier, reaction energy in kcal/mol
FCCC(=S)CCl | C=CC(=S)CCl.F | 58.2 | 11.1
CC(=O)OC(=S)CCF | C=CC(=S)OC(C)=O.F | 59.3 | 10.5
CC=C=CNCF | C=NC=C=CC.F | 46.0 | 14.6
CC(=S)C(F)F | C=C1SC1F.F | 73.2 | 28.6
CC(F)(CN)CF | C/C(=C/F)CN.F | 60.6 | 16.4
CC(=S)CF | C=C1CS1.F | 71.0 | 20.7